Calculated start, saddle point and product (gas phase, electronic energies; machine-learned potential, ±6 kJ/mol)

C#CC(=O)C(C)(C)C(S)CO → C=C1SC(CO)C(C)(C)C1=O

23
reactant, positions in Å
C 1.06 2.90 -1.70
C 0.62 1.78 -1.75
C 0.06 0.43 -1.79
O -0.06 -0.14 -2.86
C -0.40 -0.16 -0.46
C -1.62 0.69 -0.06
C -0.79 -1.61 -0.66
C 0.75 -0.01 0.57
S 2.36 -0.58 -0.09
C 0.58 -0.81 1.85
O -0.65 -0.48 2.48
H 1.46 3.89 -1.68
H -1.35 1.73 0.09
H -2.05 0.31 0.86
H -2.37 0.64 -0.85
H 0.07 -2.22 -0.93
H -1.51 -1.69 -1.47
H -1.25 -2.00 0.25
H 0.86 1.04 0.83
H 2.71 0.57 -0.66
H 0.62 -1.88 1.62
H 1.42 -0.58 2.50
H -0.68 -0.92 3.33

23
transition state, 209 kJ/mol above the reactant
C 1.65 2.32 -1.42
C 0.53 1.79 -1.80
C -0.06 0.45 -1.83
O -0.28 -0.11 -2.89
C -0.44 -0.16 -0.48
C -1.70 0.61 -0.05
C -0.76 -1.64 -0.67
C 0.70 0.03 0.55
S 2.35 -0.39 -0.10
C 0.57 -0.77 1.85
O -0.65 -0.44 2.49
H 1.95 3.35 -1.49
H -1.48 1.67 0.09
H -2.09 0.22 0.88
H -2.46 0.52 -0.83
H 0.13 -2.20 -0.95
H -1.49 -1.76 -1.48
H -1.18 -2.05 0.24
H 0.77 1.09 0.82
H 2.39 1.60 -0.97
H 0.62 -1.84 1.63
H 1.42 -0.51 2.48
H -0.66 -0.87 3.35

23
product, -174 kJ/mol relative to the reactant
C 2.31 1.16 -2.44
C 1.57 0.78 -1.39
C 0.07 0.76 -1.45
O -0.56 1.16 -2.40
C -0.55 0.13 -0.21
C -1.87 0.82 0.11
C -0.79 -1.34 -0.56
C 0.48 0.30 0.92
S 2.14 0.24 0.16
C 0.45 -0.73 2.03
O -0.81 -0.64 2.68
H 1.80 1.44 -3.35
H -1.71 1.88 0.33
H -2.34 0.35 0.98
H -2.54 0.76 -0.75
H 0.14 -1.86 -0.78
H -1.44 -1.40 -1.43
H -1.29 -1.85 0.27
H 0.35 1.29 1.37
H 3.39 1.18 -2.41
H 0.61 -1.73 1.61
H 1.27 -0.53 2.73
H -0.81 -1.26 3.42

Changing bonds at start, saddle and product (Å; atoms numbered as listed): S9-H20 1.34, 2.17, 3.01; C1-H20 3.04, 1.12, 1.08; C2-S9 3.37, 3.31, 1.75